Substituent effects on [R]C=CO with cyclopentadiene ([4+2] cycloaddition), calculated (gas phase, electronic energies; relative to separate molecules; lowest routes found; machine-learned potential)

R = 2-thienyl: C1=CCC=C1.O/C=C\c1cccs1 → O[C@H]1[C@@H](c2cccs2)[C@H]2C=C[C@@H]1C2

| R | barrier (kJ/mol) | reaction energy (kJ/mol) |
|---|---|---|
| fluoro | 90 ± 3 | -123 ± 3 |
| 2-thienyl | 90 ± 4 | -92 ± 4 |
| amino | 91 ± 3 | -102 ± 3 |
| chloro | 94 ± 3 | -107 ± 3 |
| H | 99 ± 1 | -107 ± 1 |
| cyclopropyl | 99 ± 2 | -101 ± 2 |